Calculated reaction energies (gas phase, electronic energies; products apart; closed-shell steps only)

# CC#CC(C)(Cl)NC#CCl

| product | reaction energy (kJ/mol) | kind |
|---|---|---|
| CC#C/C(C)=N\C#CCl.Cl | 28 ± 3 | loss of hydrogen chloride |

---

# C[C@]1(O)N=C[C@@H]1CN

| product | reaction energy (kJ/mol) | kind |
|---|---|---|
| C/C(O)=N\C=C\CN | -71 ± 2 | ring opening |
| CC(=O)C(C=N)CN | -79 ± 2 |  |
| C#N.C/C(O)=C\CN | 11 ± 2 | retro-[2+2] cycloaddition |

---

# C[C@H]1C(=O)[C@H]2C[C@@H]1O2

| product | reaction energy (kJ/mol) | kind |
|---|---|---|
| C=CC(C)C(=O)C=O | -36 ± 1 |  |
| CC1=CCC(O)C1=O | -123 ± 1 |  |
| C[C@H]1C(=C=O)C[C@@H]1O | 20 ± 1 |  |
| CC1=C(O)[C@H]2C[C@@H]1O2 | 99 ± 1 | [1,3] hydrogen shift |

---

# CCC(=N)C(C)(C)C(=O)C#N

| product | reaction energy (kJ/mol) | kind |
|---|---|---|
| CC(C)=C(O)C#N.CC=C=N | 147 ± 3 |  |
| CCC1=NC(=N)C(=O)C1(C)C | -42 ± 3 |  |
| C=C(C)C(=N)CC.N=C=C=O | 270 ± 3 |  |
| C/C=C1\NC(=N)C(=O)C1(C)C | -37 ± 3 |  |
| C=C(C)C(=N)CC.N#CC=O | 120 ± 3 |  |
| CC1C(=N)C(=O)C(C)(C)C1=N | -35 ± 3 |  |

---

# CC1=C2OCN2OC1

| product | reaction energy (kJ/mol) | kind |
|---|---|---|
| C=C(C)C1=[N+]([O-])CO1 | -51 ± 2 | ring opening |
| C=NOCC(C)=C=O | -121 ± 2 |  |

---

# C[C@H]1CC(N=S)=C2C[C@@H]21

| product | reaction energy (kJ/mol) | kind |
|---|---|---|
| CC1C=C2CSN=C2C1 | -320 ± 9 | [1,5] shift of a group |
| C=C1C=C(C)C/C1=N\S | -271 ± 9 |  |
| CC1C/C(=N\S)C2=C1C2 | -5 ± 9 | [1,5] hydrogen shift |